Computed barriers and reaction energies (gas phase, electronic energies; products apart; closed-shell steps only; machine-learned potential, ±2 kJ/mol)

reactant: NCCC[CH:1](N)[CH2:2][F:3]
product: NCCC[C:1](N)=[CH2:2].[FH:3]
bonds: broken C1–H4, C2–F3; formed F3–H4
barrier: 287 kJ/mol
reaction energy: 29 kJ/mol

reactant: NC(CF)C[CH2:3][CH2:2][NH2:1]
product: NC(CF)C[CH:3]=[CH2:2].[NH3:1]
bonds: broken N1–C2, C3–H4; formed N1–H4
barrier: 306 kJ/mol
reaction energy: 63 kJ/mol

reactant: NCC[CH2:1][CH:2](CF)[NH2:3]
product: NCC/[CH:1]=[CH:2]\CF.[NH3:3]
bonds: broken C1–H4, C2–N3; formed N3–H4
barrier: 311 kJ/mol
reaction energy: 72 kJ/mol

reactant: NCC[CH2:1][CH:2](CF)[NH2:3]
product: NCC/[CH:1]=[CH:2]/CF.[NH3:3]
bonds: broken C1–H4, C2–N3; formed N3–H4
barrier: 327 kJ/mol
reaction energy: 68 kJ/mol

reactant: NC(CC[CH2:1]N)[CH2:2][F:3]
product: NC(CC[C:1]N)[CH3:2].[FH:3]
bonds: broken C1–H4, C1–H5, C2–F3; formed C2–H4, F3–H5
barrier: 330 kJ/mol
reaction energy: 169 kJ/mol

reactant: NCCC[CH:1]([NH2:2])[CH2:3]F
product: F[CH3:3].NCCC[CH:1]=[NH:2]
bonds: broken C1–C3, N2–H4; formed C3–H4
barrier: 358 kJ/mol
reaction energy: 94 kJ/mol